Loss of acetylene, calculated barrier and reaction energy (electronic energies, gas phase; products apart; closed-shell steps only; machine-learned potential, ±0.03 eV)

barrier, reaction energy in eV
- C=CC1(C#CC#N)CC1 → C#C.N#CC=C=C1CC1: 3.32, 2.12
- C=CC(C)(BC)CC → C#C.CBC(C)CC: 4.07, 1.72
- C#CC(C)(CN)C(C)C → C#C.C/C(=C/N)C(C)C: 4.29, 0.99
- C=CC(C)(N)C(=O)C(C)(C)N → C#C.C/C(N)=C(\O)C(C)(C)N: 3.09, 2.13
- C#CN=C=C1CSCN1 → C#C.N#CC1=CSCN1: 2.60, -0.68
- C=CC(Cl)(C=C)CC#N → C#C.C/C=C(\Cl)CC#N: 3.13, 1.50